[R]CN=C=S with cyanomethanide (addition): calculated barriers for 7 substituents R (gas phase, no zero-point energy; relative to the pair in contact; lowest routes found; ±0.03 eV)

R = difluoromethyl: FC(F)CN=C=S.[CH2-]C#N → N#CCN([C-]=S)CC(F)F

| R | barrier relative to R = H (eV) | reaction energy (eV) |
|---|---|---|
| methoxy | -0.16 | 0.21 |
| trifluoromethyl | -0.13 | 0.18 |
| propynyl | -0.10 | 0.29 |
| H | 0.00 | 0.39 |
| methylthio | 0.02 | 0.49 |
| cyclopropyl | 0.03 | 0.49 |
| difluoromethyl | 0.24 | 0.53 |
(R = H: 1.02 eV)